Calculated reactions, lowest barriers found (electronic energies, gas phase; relative to separate molecules)

{"reactant": "C=C(C)CC(C)=O.C=CN(C)C", "reactions_kj_mol": [{"product": "C=C(CC(C)=O)CC(C)N(C)C", "barrier": 165, "reaction_energy": -71, "error": 4, "type": "addition"}, {"product": "CC(=O)CC1(C)CCCN(C)C1", "barrier": 381, "reaction_energy": -169, "error": 4}]}

{"reactant": "C/C=C/c1ccco1.O=CO", "reactions_kj_mol": [{"product": "CC(Cc1ccco1)OC=O", "barrier": 151, "reaction_energy": -57, "error": 2, "type": "addition"}, {"product": "C/C=C/C1(C(=O)O)C=CCO1", "barrier": 211, "reaction_energy": -2, "error": 2, "type": "addition"}, {"product": "CC=C=C1OC=CC1C(O)O", "barrier": 250, "reaction_energy": 137, "error": 2, "type": "addition"}]}